Calculated reactions, lowest barriers found (gas phase, no zero-point energy; products apart; closed-shell steps only)

From C=C1CNSC1=O
* C=C(C#[O+])CN[S-], ΔE = +56.2 ± 2.1 kcal/mol; Ea = 59.4 ± 2.1 kcal/mol
* O=C=C1CNSC1, ΔE = +13.3 ± 0.5 kcal/mol; Ea = 65.7 ± 0.5 kcal/mol
* C1NSC2=C1CO2, ΔE = +52.6 ± 0.5 kcal/mol; Ea = 73.6 ± 0.5 kcal/mol
* CC1=C([O-])[S+]=NC1, ΔE = +28.9 ± 2.1 kcal/mol; Ea = 78.1 ± 2.1 kcal/mol
* CC12CN1SC2=O, ΔE = +19.9 ± 0.5 kcal/mol; Ea = 86.3 ± 0.5 kcal/mol
* C=C(C=N)C(O)=S, ΔE = +0.4 ± 0.5 kcal/mol; Ea = 94.7 ± 0.6 kcal/mol

From C=C(/C=N/CN)NC
* CN/C(C)=C/N=C\N, ΔE = -7.4 ± 0.6 kcal/mol; Ea = 77.9 ± 0.6 kcal/mol

From N[C@H]1[C@H]2CO[C@](S)(/C=C/O)[C@@H]12
* N[C@H]1[C@@H](CO)[C@H]1C(=S)/C=C/O, ΔE = +0.1 ± 0.8 kcal/mol; Ea = 35.7 ± 0.8 kcal/mol
* N[C@H]1[C@@H](C=O)[C@H]1/C(S)=C\CO, ΔE = +3.8 ± 0.8 kcal/mol; Ea = 49.1 ± 0.8 kcal/mol
* N[C@H]1[C@@H](CO)[C@H]1/C(S)=C\C=O, ΔE = -0.2 ± 0.8 kcal/mol; Ea = 66.0 ± 0.8 kcal/mol

From O=CC1=C(O)C(Cl)CS1
* O=C1/C(=C\O)SCC1Cl, ΔE = -1.3 ± 0.6 kcal/mol; Ea = 4.9 ± 0.6 kcal/mol
* Cl.O=Cc1sccc1O, ΔE = -3.6 ± 0.6 kcal/mol; Ea = 48.7 ± 0.7 kcal/mol
* [O-]/C=C1\[SH+]CC(Cl)=C1O, ΔE = +46.8 ± 0.6 kcal/mol; Ea = 59.4 ± 0.7 kcal/mol
* O=CC1=C(O)C(CCl)S1, ΔE = +20.6 ± 0.6 kcal/mol; Ea = 71.9 ± 0.7 kcal/mol
* O/C=C1/SCC(Cl)=C1O, ΔE = +9.1 ± 0.6 kcal/mol; Ea = 72.5 ± 0.6 kcal/mol

From C=C(C#CC)C(=O)C1=CC1
* C=C=C=C(C)C(=O)C1=CC1, ΔE = +6.0 ± 0.4 kcal/mol; Ea = 72.3 ± 0.5 kcal/mol
* C=C(C(=O)C1=CC1)C1=CC1, ΔE = +19.9 ± 0.4 kcal/mol; Ea = 76.7 ± 0.4 kcal/mol

From B[C@H]1C=C=CN[C@]1(N)F
* BC1C=C=CNC1=N.F, ΔE = +7.0 ± 0.7 kcal/mol; Ea = 29.8 ± 0.6 kcal/mol
* BC1C=C=CN=C1N.F, ΔE = +7.2 ± 0.6 kcal/mol; Ea = 31.8 ± 0.6 kcal/mol
* N[C@@]1(F)[C@H]2[BH2-][C@H]2C2=[N+]1C2, ΔE = +15.7 ± 0.6 kcal/mol; Ea = 63.6 ± 2.1 kcal/mol